Calculated reactions, lowest barriers found (gas phase, electronic energies; reactants and products apart; machine-learned potential, ±0.6 kcal/mol)

**[BH3-][O+]1CC1CC#N**

| product | barrier (kcal/mol) | reaction energy (kcal/mol) |
|---|---|---|
| BOC(C)CC#N | 41.6 | -65.5 |
| BOCCCC#N | 41.6 | -63.1 |

---

**C=CN1C=C1C.CC#Cn1cccn1**

| product | barrier (kcal/mol) | reaction energy (kcal/mol) |
|---|---|---|
| C=C=C(n1cccn1)C1(C)CN1C=C | 22.1 | -69.0 |

---

**C=CCCC(=C)N=C=O**

| product | barrier (kcal/mol) | reaction energy (kcal/mol) |
|---|---|---|
| O=C1CC2CCC(=N1)C2 | 42.4 | 2.9 |
| CC1=NC(=O)C=CCC1 | 59.6 | -9.5 |
| O=C=NC1=CCCCC1 | 69.4 | -22.9 |
| C=C=CCC=C.N#CO | 76.9 | 57.5 |

---

**CSN/C(CC(N)=O)=N\CF**

| product | barrier (kcal/mol) | reaction energy (kcal/mol) |
|---|---|---|
| C=S.N=C(CC(N)=O)NCF | 48.6 | 12.5 |
| CSN/C(C)=N\CF.N=C=O | 87.8 | 20.1 |